Lowest calculated barriers found (gas phase, electronic energies; relative to separate molecules; products apart, ions in contact; closed-shell steps only; machine-learned potential)

C/C=C(/CSN=N)C1(C)CO1
1. C[C@H]1SC[C@@H]1[C@@]1(C)CO1.N#N; barrier 25.9 ± 0.9 kcal/mol   ΔE -58.8 ± 0.8 kcal/mol  (loss of nitrogen)
2. C=C([C@H](C)NN=S)[C@]1(C)CO1; barrier 30.4 ± 0.8 kcal/mol   ΔE 0.7 ± 0.8 kcal/mol  ([3,3] sigmatropic shift)
3. CC/C(CSN=N)=C(/C)C=O; barrier 58.9 ± 2.1 kcal/mol   ΔE -21.4 ± 0.8 kcal/mol

COC(CBr)C(N)N
1. COCC(Br)C(N)N; barrier 57.1 ± 0.6 kcal/mol   ΔE 2.1 ± 0.6 kcal/mol
2. COC(C=N)CBr.N; barrier 57.2 ± 0.6 kcal/mol   ΔE 16.0 ± 0.6 kcal/mol  (loss of ammonia)
3. Br.C=C(OC)C(N)N; barrier 62.0 ± 0.6 kcal/mol   ΔE 16.7 ± 0.6 kcal/mol  (loss of hydrogen bromide)
4. C=C(OC)C(N)[NH3+].[Br-]; barrier 69.2 ± 0.6 kcal/mol   ΔE 5.5 ± 0.7 kcal/mol  (loss of bromide)
5. CO.NC(N)/C=C\Br; barrier 71.1 ± 0.6 kcal/mol   ΔE 21.6 ± 0.6 kcal/mol  (loss of methanol)
6. CO.NC(N)=CCBr; barrier 81.8 ± 0.6 kcal/mol   ΔE 7.7 ± 0.6 kcal/mol  (loss of methanol)

C[C@H]1C2=C([C@@H]1C)N(N)SS2
1. C[C@H]1C(=S=S)/C(=N\N)[C@@H]1C; barrier 17.7 ± 0.7 kcal/mol   ΔE -14.0 ± 0.7 kcal/mol  (ring opening)
2. C/C=C1\SSN(N)\C1=C/C; barrier 34.0 ± 0.7 kcal/mol   ΔE -14.1 ± 0.7 kcal/mol  (ring opening)

CC#CC1C=C(C)C/C1=C/C
1. CC#C[C@]12C=C(C)C[C@H]1[C@@H]2C; barrier 62.9 ± 2.0 kcal/mol   ΔE 3.5 ± 0.4 kcal/mol
2. C/C=C1/CC(C)=CC12C=C2C; barrier 69.6 ± 0.5 kcal/mol   ΔE 16.6 ± 0.5 kcal/mol

N=C1CC(O)O1.OC(P)=C=CS
1. N[C@]1(/C(C=S)=C(\O)P)C[C@H](O)O1; barrier 14.1 ± 0.8 kcal/mol   ΔE -39.5 ± 0.8 kcal/mol  (addition)
2. N#CCC(O)O.OC(P)=C=CS; barrier 27.9 ± 0.8 kcal/mol   ΔE -14.8 ± 0.8 kcal/mol
3. O/C(P)=C(/C=S)N[C@H]1C[C@@H](O)O1; barrier 29.2 ± 0.8 kcal/mol   ΔE -31.5 ± 0.8 kcal/mol  (addition)

C#CC(C)=C=C(SC)N(C)C
1. C#CC(C)C#CN(C)C.C=S; barrier 49.9 ± 0.8 kcal/mol   ΔE 36.6 ± 0.8 kcal/mol
2. CSC=C=C(C)C#CN(C)C; barrier 53.1 ± 0.9 kcal/mol   ΔE 0.9 ± 0.8 kcal/mol  ([1,5] shift of a group)
3. C#CC(=C)/[C-]=C(/SC)[NH+](C)C; barrier 57.8 ± 0.8 kcal/mol   ΔE 40.7 ± 0.8 kcal/mol  ([1,5] hydrogen shift)

C#CONCO.CC1O[SiH2]1
1. [CH-]=C1O[NH+](CO)[SiH2]OC1C; barrier 21.9 ± 0.7 kcal/mol   ΔE -22.8 ± 0.7 kcal/mol
2. C[C@H]1O[Si@@H]1/C=C/ONCO; barrier 23.0 ± 0.7 kcal/mol   ΔE -63.6 ± 0.7 kcal/mol  (addition)

C=C/C(C)=C(/O)ON
1. C/C(=C/CN)C(=O)O; barrier 23.5 ± 2.1 kcal/mol   ΔE -59.0 ± 0.6 kcal/mol  ([1,5] shift of a group)
2. C=CC(C)C(=O)ON; barrier 54.6 ± 0.6 kcal/mol   ΔE -19.2 ± 0.6 kcal/mol  ([1,3] hydrogen shift)

CC1=C(N)COC1
1. C=C(C)C(=[NH2+])C[O-]; barrier 55.0 ± 0.5 kcal/mol   ΔE 48.4 ± 0.5 kcal/mol  (ring opening)
2. Cc1cocc1N.[H][H]; barrier 56.6 ± 0.5 kcal/mol   ΔE 18.3 ± 0.5 kcal/mol  (loss of hydrogen)
3. CC1=C(N)C[OH+][CH-]1; barrier 82.9 ± 0.5 kcal/mol   ΔE 77.5 ± 0.5 kcal/mol  ([1,2] hydrogen shift)
4. CC1=COCC1=N.[H][H]; barrier 90.2 ± 0.5 kcal/mol   ΔE 23.2 ± 0.5 kcal/mol  (loss of hydrogen)

C=C(C)OC#CCC(C)C
1. C=C=C.CC(C)CC=C=O; barrier 48.5 ± 0.4 kcal/mol   ΔE 3.8 ± 0.4 kcal/mol
2. C=C=COC(=C)C.C=CC; barrier 61.7 ± 0.5 kcal/mol   ΔE 21.1 ± 0.4 kcal/mol  (loss of propene)
3. C=C=C.CC(C)CC#CO; barrier 76.0 ± 0.4 kcal/mol   ΔE 33.3 ± 0.4 kcal/mol

N[C@H]1CCC[C@@H]1S[C@@H]1CO1
1. N[C@H]1CCC[C@@H]1SCC=O; barrier 59.4 ± 0.7 kcal/mol   ΔE -21.8 ± 0.7 kcal/mol
2. NC1C=CCC1.SC1CO1; barrier 70.8 ± 0.7 kcal/mol   ΔE 25.2 ± 0.7 kcal/mol
3. C1=C[C@@H](S[C@@H]2CO2)CC1.N; barrier 76.5 ± 0.7 kcal/mol   ΔE 17.2 ± 0.7 kcal/mol  (loss of ammonia)
4. N=CCCCCSC1CO1; barrier 99.6 ± 0.7 kcal/mol   ΔE 13.5 ± 0.7 kcal/mol

C=CCC(F)CCN
1. C=CC/C=C/CN.F; barrier 60.0 ± 0.6 kcal/mol   ΔE 15.6 ± 0.6 kcal/mol  (loss of hydrogen fluoride)
2. C=CC.NC/C=C\F; barrier 63.3 ± 0.6 kcal/mol   ΔE 26.8 ± 0.6 kcal/mol  (loss of propene)
3. C=CC/C=C\CN.F; barrier 64.0 ± 0.6 kcal/mol   ΔE 17.2 ± 0.6 kcal/mol  (loss of hydrogen fluoride)
4. C=CC.NC/C=C/F; barrier 64.2 ± 0.6 kcal/mol   ΔE 26.9 ± 0.6 kcal/mol  (loss of propene)
5. FC1CCCNCC1; barrier 65.0 ± 0.6 kcal/mol   ΔE -10.2 ± 0.6 kcal/mol
6. C=CCC(F)C=C.N; barrier 68.4 ± 0.6 kcal/mol   ΔE 16.4 ± 0.6 kcal/mol  (loss of ammonia)
7. C=CCC(CN)CF; barrier 90.9 ± 0.6 kcal/mol   ΔE 3.1 ± 0.6 kcal/mol
8. C[C@H]1C[C@H](F)C[C@@H]1N; barrier 91.8 ± 0.6 kcal/mol   ΔE -18.3 ± 0.6 kcal/mol
9. C[C@H]1C[C@H](F)[C@H]1CN; barrier 97.5 ± 0.6 kcal/mol   ΔE 2.2 ± 0.6 kcal/mol
10. NC[C@H]1CCC[C@@H]1F; barrier 102.8 ± 0.6 kcal/mol   ΔE -15.8 ± 0.6 kcal/mol
11. C=CCC(C)F.C=N; barrier 106.3 ± 0.6 kcal/mol   ΔE 21.3 ± 0.6 kcal/mol